Computed reactions, easiest found (gas phase, no zero-point energy; relative to the pair in contact; products in contact)

Start: CC(=O)[O-].ClCc1ccccc1
1. CC(=O)OCc1ccccc1.[Cl-]; reaction energy -12.0 ± 0.8 kcal/mol; Ea = 13.5 ± 0.8 kcal/mol  (substitution at carbon)
2. C=C1C=CC(OC(C)=O)C=C1.[Cl-]; reaction energy 15.2 ± 0.8 kcal/mol; Ea = 30.6 ± 0.8 kcal/mol
3. C=C1C=CC=CC1OC(C)=O.[Cl-]; reaction energy 21.6 ± 0.8 kcal/mol; Ea = 36.5 ± 0.8 kcal/mol
4. C=C([O-])OC1(CCl)C=CC=CC1; reaction energy 53.8 ± 0.8 kcal/mol; Ea = 71.4 ± 0.8 kcal/mol  (addition)
5. C=C([O-])OC1CC=CC=C1CCl; reaction energy 50.4 ± 0.8 kcal/mol; Ea = 73.6 ± 0.9 kcal/mol  (addition)
6. C=C([O-])OC1C=CC=C(CCl)C1; reaction energy 53.3 ± 0.9 kcal/mol; Ea = 74.4 ± 0.8 kcal/mol  (addition)
7. CC(=O)Oc1ccccc1.[CH2-]Cl; reaction energy 63.2 ± 0.9 kcal/mol; Ea = 78.6 ± 0.9 kcal/mol  (substitution at carbon)

* * *

Start: CC#[O+].Nc1ccccc1
1. C=C=O.[NH2+]=C1C=CC=CC1; reaction energy 7.0 ± 0.7 kcal/mol; Ea = 17.3 ± 0.7 kcal/mol  (hydrogen transfer between molecules)

* * *

Start: CC#[O+].Cc1ccccc1
1. CC1=C[C@H]2C=C[C@@H]1C(C)=[O+]2; reaction energy 7.8 ± 0.4 kcal/mol; Ea = 12.2 ± 0.4 kcal/mol  ([4+2] cycloaddition)